[R]C=CC=O with formonitrile oxide ([3+2] cycloaddition): computed barriers for 5 substituents R (gas phase, no zero-point energy; relative to separate molecules; lowest routes found; ±0.7 kcal/mol)

R = tert-butyl: C#[N+][O-].CC(C)(C)/C=C\C=O → CC(C)(C)[C@H]1C=NO[C@H]1C=O

| R | barrier relative to R = H (kcal/mol) | reaction energy (kcal/mol) |
|---|---|---|
| dihydroxyboryl | -11 | -46 |
| difluoromethyl | -2 | -42 |
| H | 0 | -43 |
| tert-butyl | 2 | -42 |
| 4-pyridyl | 3 | -40 |
(R = H: 10 kcal/mol)